Isomers by computed energy, kcal/mol (gas phase, electronic energies; best shapes found; machine-learned potential, ±0.6 kcal/mol)

CP[C@@H]1CO[C@@H](S)C1 < CPC(/C=C/S)CO < CPC(CO)CC=S < CP[C@@H]1CO[C@@H]1CS
0, 9, 12, 19

CC1(N)CC(=O)C/C1=N\N < C=C(O)C/C(=N\N)C(C)=N < C[C@@]12CC(=O)C[C@]1(NN)N2
0, 12, 19

C[C@@H]1N=C2CC=C[C@@H]2O1 < C=C/C=C(C=O)/N=C/C < C/C=N/C1(C=O)C=CC1 < C=CNC1(C=O)C=CC1 < C/C=N/[C@@]12C=C[C@@H]1[C@@H]2O < CCN1[C@@H]2C=C[C@@]21C=O
0, 13, 28, 30, 53, 60

COc1ccc([SiH2]Cl)cc1 < COC1=C[C@@H]2C(=CC1)[Si@@H]2Cl < COC1=CC=C=CC1[SiH2]Cl
0, 54, 73